[1,3] hydrogen shift: 6 computed examples (gas phase, no zero-point energy; closed-shell steps only; machine-learned potential, ±0.6 kcal/mol)

barrier in kcal/mol
COc1ccc(NC(=O)NF)cc1>>COc1ccc(N/C(O)=N\F)cc1  45.8
NNC(=O)NCCl>>NN/C(O)=N\CCl  45.8
CC#CNC(=O)NC(N)=O>>CC#C/N=C(/O)NC(N)=O  49.5
CNC(=O)NCC#N>>C/N=C(/O)NCC#N  47.8
CONC(=O)NC#N>>CO/N=C(/O)NC#N  47.2
C=N[C@@](O)([SiH3])[C@@H](N)/C=N/C>>C=NC(O)([SiH3])/C(N)=C\NC  69.4